[1,3] hydrogen shift: 15 computed examples (electronic energies, gas phase; closed-shell steps only)

(reaction energy, barrier; kJ/mol)
C[BH-](C)/[NH+]=C/C#N | CB(C)NCC#N | -185 ± 2 | 101 ± 2
CC#CCC(N)S | CC#CCC([NH3+])[S-] | 75 ± 2 | 131 ± 2
CC1(/N=C(/O)C=O)CC1 | CC1(NC(=O)C=O)CC1 | -77 ± 3 | 137 ± 3
C[C@H]1CCP(#[N+][O-])[C@H]1C | C[C@H]1CC=P(=[NH+][O-])[C@H]1C | 110 ± 9 | 172 ± 9
C=C1C(=C=C(C)O)C1C | C=C1/C(=C\C(C)=O)C1C | -112 ± 2 | 181 ± 2
CC1(C)SC1C(=O)P | CC1(C)SC1C(O)=P | 11 ± 2 | 202 ± 2
CC(=O)NCC(O)(O)F | C/C(O)=N\CC(O)(O)F | 62 ± 3 | 212 ± 3
CC/C(S)=C/CF | CCC(=S)CCF | -12 ± 2 | 233 ± 2
C#CC(C)(O)/C(O)=C\C | C#CC(C)(O)C(=O)CC | -61 ± 2 | 250 ± 2
CS(=O)(=O)C(O)(O)Cc1ccc(C#N)cc1 | C=S(=O)(O)C(O)(O)Cc1ccc(C#N)cc1 | 201 ± 5 | 276 ± 5
CS(=O)(=O)CC(O)(O)S(C)(=O)=O | C=S(=O)(O)CC(O)(O)S(C)(=O)=O | 204 ± 4 | 276 ± 4
CC(=N)CC[SiH3] | C/C(N)=C\C[SiH3] | 16 ± 2 | 281 ± 2
C#CCC(O)(O)CC(C)=O | C#CCC(O)(O)CC(=C)O | 61 ± 2 | 300 ± 2
C[C@@H]1[C@@H](Cl)SC=C(O)[C@H]1O | C[C@H]1[C@H]([O-])[C@@H](O)C=[S+][C@@H]1Cl | 300 ± 9 | 310 ± 3
CS(=O)CC(O)(O)CC(=O)O | CS(=O)CC(O)(O)C=C(O)O | 97 ± 3 | 337 ± 3